Calculated barriers (electronic energies, gas phase; relative to separate molecules; closed-shell steps only)

{
  "reactant": "N/C=N\\CPN.NC#CC=S",
  "reactions_kj_mol": [
    {
      "product": "NP/C=N/C(N)/C(N)=C/C=S",
      "barrier": 152,
      "error": 3,
      "type": "addition"
    }
  ]
}

* * *

{
  "reactant": "CNCOSN.F[SiH]1CC1",
  "reactions_kj_mol": [
    {
      "product": "CC[SiH](F)NSOCNC",
      "barrier": 78,
      "error": 3
    }
  ]
}

* * *

{
  "reactant": "NC(=O)P1CC1.O=C1SC2C=C12",
  "reactions_kj_mol": [
    {
      "product": "NC(=O)P1CC[C@@H]2[C@@H]3SC(=O)[C@@]231",
      "barrier": 160,
      "error": 4
    }
  ]
}

* * *

{
  "reactant": "C1=NC=NCC1.O=C=C1O[SiH2]1",
  "reactions_kj_mol": [
    {
      "product": "[O-]/C(=C1/O[SiH2]1)[N+]1=CN=CCC1",
      "barrier": 55,
      "error": 9,
      "type": "addition"
    },
    {
      "product": "O=C1[C@@H]2CCN(C=N2)[C@@]12O[SiH2]2",
      "barrier": 95,
      "error": 9,
      "type": "[4+2] cycloaddition"
    },
    {
      "product": "O/C(=C1/O[SiH2]1)N1C=CCN=C1",
      "barrier": 124,
      "error": 3,
      "type": "addition"
    },
    {
      "product": "[O-]C#C[SiH](O)[N+]1=CCCN=C1",
      "barrier": 135,
      "error": 9
    }
  ]
}

* * *

{
  "reactant": "C=C(C)CC(CC)C(=O)[O-]",
  "reactions_kj_mol": [
    {
      "product": "C=C(C)C/C(CC)=C(\\[O-])O",
      "barrier": 232,
      "error": 2,
      "type": "[1,3] hydrogen shift"
    },
    {
      "product": "C=C=C.CCC(C)C(=O)[O-]",
      "barrier": 380,
      "error": 2
    },
    {
      "product": "C=C(C)CO/C([O-])=C\\CC",
      "barrier": 418,
      "error": 2,
      "type": "[1,3] shift of a group"
    },
    {
      "product": "C=C(C)CC([CH2-])C(=O)OC",
      "barrier": 458,
      "error": 2,
      "type": "[1,4] shift of a group"
    }
  ]
}

* * *

{
  "reactant": "CC(C)=C(N)/C=C(/C)N",
  "reactions_kj_mol": [
    {
      "product": "CC(=N)/C=C(/N)C(C)C",
      "barrier": 109,
      "error": 3,
      "type": "[1,5] hydrogen shift"
    }
  ]
}

* * *

{
  "reactant": "COC(CCc1ccccc1)C(=O)[O-]",
  "reactions_kj_mol": [
    {
      "product": "CO/C(CCc1ccccc1)=C(\\[O-])O",
      "barrier": 235,
      "error": 2,
      "type": "[1,3] hydrogen shift"
    }
  ]
}

* * *

{
  "reactant": "COS(=O)(=O)OC.[CH2-][S+](C)C",
  "reactions_kj_mol": [
    {
      "product": "CC[S+](C)C.COS(=O)(=O)[O-]",
      "barrier": 181,
      "error": 3,
      "type": "substitution at carbon"
    }
  ]
}